Calculated reactions, lowest barriers found (gas phase, electronic energies; reactants and products apart; machine-learned potential, ±0.6 kcal/mol)

C/C(=C\O)CC(N)Cl
* C/C(=C\O)CC=N.Cl, barrier 22.9 kcal/mol; ΔE = 19.2 kcal/mol
* C/C(=C\O)C(Cl)CN, barrier 60.6 kcal/mol; ΔE = 4.8 kcal/mol
* C[C@@H](C=O)C[C@H](N)Cl, barrier 70.2 kcal/mol; ΔE = -6.9 kcal/mol

---

CC(O)CNBr.O=C(F)N1OO1
* C[C@@H](O)CN(Br)[C@@](O)(F)N1OO1, barrier 27.5 kcal/mol; ΔE = -9.2 kcal/mol